Calculated reaction energies (gas phase, no zero-point energy; reactants and products apart; closed-shell steps only)

reaction, reaction energy (kcal/mol)
C=CC(=S)C(C)CC>>C/C=C1/SC1(C)CC  4 ± 1
C=CC(=S)C(C)CC>>C=C=C(S)C(C)CC  17 ± 1
C=CC(=S)C(C)CC>>C=C[C@@]1(S)C[C@@H]1CC  13 ± 1
C=CC(=S)C(C)CC>>C/C=C1\SCCC1C  -17 ± 1
CC12CCC1=C=NCO2>>C=O.CC1=C(C#N)CC1  -29 ± 1
CC12CCC1=C=NCO2>>C=NC#CCCC(C)=O  -25 ± 1
C=NC1(N)CC1(C)C>>CC1(C)CCN=C1N  -39 ± 1
C=NC1(N)CC1(C)C>>C=C(C)C/C(N)=N/C  -20 ± 1
C=NC1(N)CC1(C)C>>C=NC(=N)CC(C)C  -15 ± 1
CCCC(=O)C1=C(N)N1>>CCCC(=O)C(=N)[C]N  -15 ± 1
CCCC(=O)C1=C(N)N1>>CCC.NC1=NC1=C=O  16 ± 1
B1C=C2CC2=C1.CC(=N)C(=N)F>>C/C(=[NH+]\C12C=[BH-]C=C1C2)C(=N)F  -12 ± 1
CCN1C=CC1.O/C=N/C1CS1>>CCN1CC(N(C=O)C2CS2)C1  -32 ± 1
C=NC/C(=C\O)OC>>C#N.C=C(CO)OC  3 ± 1
C=NC/C(=C\O)OC>>C=NCC(C=O)OC  -4 ± 1
C=NC/C(=C\O)OC>>CO[C@@H]1C=NC[C@H]1O  -16 ± 1
C=C=C(O)[SiH3].ON1[C@@H]2C[C@@H]21>>C/C(ON1[C@@H]2C[C@@H]21)=C(/O)[SiH3]  -34 ± 1
CC[C@@]12C[C@@H](C[C@H]1F)S2>>CCC1=C[C@H](S)C[C@H]1F  -4 ± 1
CC[C@@]12C[C@@H](C[C@H]1F)S2>>C=C(CC)C(F)CC=S  15 ± 1
CC[C@@]12C[C@@H](C[C@H]1F)S2>>C=CCC(F)C(=S)CC  12 ± 1
CC[C@@]12C[C@@H](C[C@H]1F)S2>>CC[C@]12C=C[C@H](C1)S2.F  30 ± 1
CC#CCC1NCO1>>C=O.CC#CCC=N  3 ± 1
CC#CCC1NCO1>>CC#C/C=C/OCN  -12 ± 1
CON1C(O)=C(C)C1C>>C/C=C(C)/C(O)=N/OC  -28 ± 1
CON1C(O)=C(C)C1C>>C/C=C(C)\C(O)=N\OC  -26 ± 1
CON1C(O)=C(C)C1C>>C=O.C[C@@H]1C(O)=N[C@@H]1C  -32 ± 1
CON1C(O)=C(C)C1C>>C=O.C[C@@H]1N=C(O)[C@H]1C  -32 ± 1
CON1C(O)=C(C)C1C>>C=O.CC1=C(O)NC1C  -17 ± 1
CC1=CN(C)SNC1Cl>>CC1=CN(C)SN=C1.Cl  15 ± 1
CC1=CN(C)SNC1Cl>>CN/C=C(/C)C(Cl)N=S  24 ± 2